Isomers by computed energy, kJ/mol (gas phase, no zero-point energy; best shapes found; from a machine-learned potential, ±2 kJ/mol)

CO/C(C)=N/C(C)=O  0
CO/C(C)=N/CC=O  77
C=C(/N=C/OC)OC  133
COC(C)/N=C\C=O  142
C=C(/N=C/CO)OC  150
CO/C(C)=N/C1CO1  153
C=C(/N=C\CO)OC  166